Loss of hydrogen sulfide: 12 computed examples (gas phase, electronic energies; products apart; closed-shell steps only; from a machine-learned potential)

(reaction energy, barrier; kcal/mol)
COC(Cl)C1(S)CCCCC1>>COC(Cl)C1=CCCCC1.S  20.0 ± 0.8  70.4 ± 0.8
C=C(CF)CCN(N)S>>C=C(CF)C/C=N/N.S  -1.5 ± 0.6  74.1 ± 0.6
C=CC(Cl)(CS)C(C)(C)C>>C=C/C=C(/Cl)C(C)(C)C.S  17.6 ± 0.7  81.2 ± 2.1
C[BH-](C)[OH+]CS>>C=[O+][BH-](C)C.S  18.2 ± 0.4  44.6 ± 0.4
N[C@]1(S)C[C@H](/C(Cl)=C\O)CO1>>N=C1CC(/C(Cl)=C\O)CO1.S  9.0 ± 0.8  32.3 ± 0.8
C[C@H]1N[C@]1(N)S>>CC1N=C1N.S  19.2 ± 0.4  46.3 ± 0.4
C[C@H](CF)[C@H](S)Cl>>C/C(=C/Cl)CF.S  19.7 ± 0.5  72.8 ± 2.1
N=C=C(O)CP(N)S>>N=C=C(O)CP=N.S  38.9 ± 0.6  54.5 ± 0.6
C=C(C)C/C(C)=C(\O)S>>C=C(C)CC(C)=C=O.S  16.5 ± 0.6  52.2 ± 0.7
CCNC1(S)CC1>>CCN=C1CC1.S  28.3 ± 0.5  51.1 ± 0.5
SCCNCCl>>C=CNCCl.S  18.4 ± 0.4  75.7 ± 0.4
C=C(CC(O)(S)CN)SC>>C=C(CC(=O)CN)SC.S  9.8 ± 0.7  51.1 ± 0.7